Addition, calculated barrier and reaction energy (electronic energies, gas phase; relative to separate molecules; closed-shell steps only)

barrier, reaction energy in kJ/mol
- C1=CC12C[SiH2]2.NCC1C=C1O → NC[C@@H]1C(=O)[C@@H]1[C@@H]1C[C@@]12C[SiH2]2: 67 ± 3, -319 ± 3
- C=C(N)COP.COC(N)CN → CO[C@@](N)(CN)C[C@H](N)COP: 400 ± 4, -67 ± 4
- C#CC(S)Cl.O=C(Br)/C=C/S → OC(Br)(C=C=C(S)Cl)/C=C/S: 145 ± 3, -39 ± 3
- C=C(N)CCCl.C=NF → N=C(CCCl)CCNF: 76 ± 3, -74 ± 3
- C/C=C(\C)O.C=C=C(C)SC → C/C=C(\C)OC/C=C(\C)SC: 249 ± 3, -96 ± 3
- NCOC=O.S=C1NCCS1 → O=COCNC1([S-])[NH2+]CCS1: 192 ± 3, 68 ± 3
- Br[C@@]12CN[C@@H]1C2.C=CC(C)(C)N1SS1 → C[C@@H](N1C[C@@]2(Br)C[C@@H]12)C(C)(C)N1SS1: 233 ± 9, -99 ± 4
- C1[C@@H]2NS[C@H]12.FC1=CCN=N1 → FC1=NN([C@H]2[C@@H]3NS[C@@H]32)CC1: 243 ± 3, -96 ± 3
- O=C=C=C(O)P.O=NC1=C(O)C1 → O=C=CC(O)(P)O/N=C1/CC1=O: -15 ± 4, -176 ± 4
- CN(C)C1C=C1.O=C1[C@H]2P[C@@H]12 → C=[N+](C)[C@@H]1C[C@H]1[C@]1([O-])[C@@H]2P[C@@H]21: 188 ± 3, 16 ± 3
- C=C(S)NCC.NNSCS → CCN[C@@H](S)C[C@H](S)SNN: 381 ± 4, -84 ± 3
- CC(F)/N=C\Cl.Cc1csc(Br)c1 → CC1=CS[C@@H](Br)[C@@H]1[C@H](Cl)/N=C(/C)F: 187 ± 4, -59 ± 4
- CC(F)/N=C\Cl.Cc1csc(Br)c1 → C/C(F)=N\[C@@H](Cl)[C@@H]1SC(Br)=C[C@H]1C: 172 ± 4, -30 ± 4
- N#CC1CSC1.[SiH3]C1C=C1 → C1=CC1[SiH2]/N=C/C1CSC1: 190 ± 3, -95 ± 3
- C/N=N\C(=O)Cl.OC1=CN=NC1 → C/N=N\[C@@](O)(Cl)[C@@H]1N=NCC1=O: 79 ± 4, -51 ± 4
- NPC1CC1.ON/C=C\Br → ONC(CBr)NPC1CC1: 215 ± 3, -87 ± 3
- CC1SC=CS1.CNC([S-])=C=[OH+] → CNC(=S)C(O)C1(C)SC=CS1: 61 ± 4, -257 ± 4
- CC(O)/C=C/P.NCCC1=CC1 → C[C@@H](O)[C@H](C=P)[C@@H]1C[C@H]1CCN: 78 ± 4, -205 ± 4
- C=CCCCS.CC1=CC1[SiH3] → CC1=C([SiH3])C1CCCCCS: 91 ± 3, -139 ± 3
- N#CC1=C(N)N1.NC1=N[SiH2]1 → NC1=N[Si@@H]1N=C=C1N[C@@H]1N: 121 ± 3, -167 ± 3
- C=C1CC(=C)C1.NCC=S → C=C1CC(CNCC=S)C1: 366 ± 3, -80 ± 3
- CC1(OCl)CC1.CNB(C)C=O → CNB(C)[C@@H](O)[C@H]1C[C@@]1(C)OCl: 332 ± 4, -82 ± 4
- C[SiH2]C=C=N.N[Si@@H]1[C@@H]2C[C@@H]21 → C[SiH2][C@@H](C=N)[Si@@]1(N)[C@@H]2C[C@@H]21: 148 ± 3, -145 ± 3
- C/C=C(\C)O.C=C=C(C)SC → C=C[C@@](C)(SC)[C@@H](C)C(C)=O: 119 ± 3, -172 ± 3
- Cc1nc(P)co1.O=Nc1n[nH]o[nH]o1 → C[C@@H]1N=C(P)[C@@H](n2o[nH]nc(N=O)o2)O1: 241 ± 4, -9 ± 5